Calculated relative energies of isomers, eV (gas phase, no zero-point energy; best shapes found; machine-learned potential)

CC1CNC(Cl)(Cl)CO1 < CCOC/C(Cl)=N/CCl < CCO/C=C(\Cl)NCCl < C=NC(Cl)(Cl)COCC
0.00, 0.75 ± 0.03, 0.96 ± 0.03, 1.05 ± 0.03

C/C(=C\C#N)CO < C=C(C=C=N)CO < N=C1C=C(CO)C1 < NC1=C/C(=C/O)C1 < NC1=CC2(CO2)C1 < NC1=CC(CO)=C1
0.00, 1.16 ± 0.02, 1.17 ± 0.02, 1.20 ± 0.02, 1.71 ± 0.02, 2.74 ± 0.02

N[C@@H]1[C@@H]2CS[C@@]1(Cl)CSN2 < N[C@H]1CS[C@@](Cl)(C=S)[C@@H]1N < CS[C@@](Cl)(C=S)[C@H](N)C=N
0.00, 0.31 ± 0.03, 1.18 ± 0.03

C#C[C@]1(O)CSC[C@H]1F < C=C1O[C@]12CSC[C@H]2F < OC1=C[C@@]12CSC[C@H]2F < C#CC(=O)C(F)C[SH+][CH2-]
0.00, 0.17 ± 0.03, 0.66 ± 0.03, 2.98 ± 0.03

CCC(C)C(=O)S < CCCC(=S)OC < CC/C=C(/S)OC
0.00, 0.59 ± 0.02, 1.35 ± 0.02

C[C@H]1O[C@@H]1C[Si@@H](C)F < C[SiH2]OC(C)/C=C\F < C[SiH2]C(F)CC(C)=O < C[SiH2]/C(F)=C\C(C)O < C=C[C@H](O)[C@@H](F)[SiH2]C < C[SiH2][C@H](F)[C@H]1O[C@@H]1C
0.00, 1.00 ± 0.02, 1.52 ± 0.02, 2.03 ± 0.02, 2.24 ± 0.02, 2.59 ± 0.02

C=Cc1ccon1 < C=CN=C=CC=O < C1=CC2=CCN2O1
0.00, 0.21 ± 0.02, 2.39 ± 0.02

C=NC(=C)P(#[N+][O-])C(=C)C < CC1(C)P(#[N+][O-])C12CC=N2 < C=C(C)P(#[N+][O-])C1=NCC1 < C=C1CC2(CCN2)P1#[N+][O-]
0.00, 0.13 ± 0.09, 0.20 ± 0.09, 0.41 ± 0.09

O=CN1C=NNC1 < C1N=NC2OCN12 < C=NC/N=N\C=O < C1=[N+]2COC2[N-]N1
0.00, 1.54 ± 0.02, 1.77 ± 0.02, 2.30 ± 0.02

C[C@H]1C(=S)OCS[C@]1(C)O < CC1=C(S)OCSC1(C)O < CC(=C=S)C(C)(O)SCO < CC1=C([S-])[OH+]CSC1(C)O
0.00, 0.28 ± 0.03, 0.82 ± 0.03, 2.00 ± 0.03